[1,5] hydrogen shift, calculated (gas phase, electronic energies; closed-shell steps only; machine-learned potential)

(reaction energy, barrier; kcal/mol)
CC(C)=C(C)C(=O)[SiH3] | C=C(C)/C(C)=C(\O)[SiH3] | 4 ± 1 | 28 ± 1
C#C/C(Br)=C/O | C=C=C(Br)C=O | -6 ± 1 | 82 ± 1
CN/C(=C\N)OB(C)C | C=[B-](C)O/C(CN)=[NH+]\C | 27 ± 1 | 47 ± 1
CC(S)N(C)C1=CC1 | CC([S-])[N+](C)=C1CC1 | 6 ± 1 | 22 ± 1
CC=C=C(C=O)C(C)=N | CC#C/C(=C\O)C(C)=N | 3 ± 1 | 41 ± 1
C=C=C(N)N(C)C(=C)C | C=C=C([NH-])[N+](C)=C(C)C | 31 ± 1 | 41 ± 1
CC#COBCC | CC=C=[O+]/[BH-]=C/C | 44 ± 2 | 53 ± 1
C=C1C=CC(C)/C(=N/CCl)S1 | Cc1ccc(C)/c(=N/CCl)s1 | -14 ± 1 | 63 ± 1
[BH3-]N=C=C/C=[O+]/C | BN=C=CCOC | -9 ± 1 | 49 ± 1
COC1=CCCN=N1 | COC1=NNCC=C1 | -13 ± 1 | 39 ± 1
CC1=C(F)C=NCC1 | CC1CC=NC=C1F | 2 ± 1 | 47 ± 1
CC1N=C/C1=N\N | CC1NC=C1N=N | 8 ± 1 | 90 ± 1
O=NOCc1ccco1 | O=NO/C=C1/C=CCO1 | 15 ± 1 | 89 ± 1
FC1=NCC=C1 | Fc1ccc[nH]1 | -5 ± 1 | 40 ± 1